Loss of formaldehyde: 25 computed examples (electronic energies, gas phase; products apart, ions in contact; closed-shell steps only; from a machine-learned potential)

barrier, reaction energy in kJ/mol
- C=CC(CO)OC(=O)CN → C/C=C/OC(=O)CN.C=O: 207 ± 3, 85 ± 3
- C=C(C)C#C/C(=C\C)CO → C=C(C)C#C/C=C\C.C=O: 369 ± 2, 87 ± 2
- C=NO/C(Cl)=N/CO → C=NOC(=N)Cl.C=O: 211 ± 2, 60 ± 2
- CO[C@](N)(CN)[C@H](C)CCO → C=O.COC(N)(CN)C(C)C: 380 ± 3, 81 ± 3
- C=CC(=C)C(=O)OC → C=CC(=C)C=O.C=O: 352 ± 1, 137 ± 1
- C/C(=C\O[SiH3])NCO → C=O.CC(=N)CO[SiH3]: 145 ± 2, 55 ± 2
- CCCC(CO)CCC → C=O.CCCCCCC: 381 ± 2, 79 ± 2
- C=CC(CO)OC(=O)CN(C)C → C/C=C\OC(=O)CN(C)C.C=O: 197 ± 4, 75 ± 4
- C=CC(OC(=O)CCO)c1ccccc1 → C=CC(OC(=C)O)c1ccccc1.C=O: 210 ± 3, 199 ± 3
- C=CC/C=C\C(=C)COC → C=CC/C=C\C(=C)C.C=O: 206 ± 2, 34 ± 2
- C=C(/C=C\Cl)COC → C=C(C)/C=C\Cl.C=O: 201 ± 2, 32 ± 2
- C=CC(CCO)OC(C)=O → C=CC(C)OC(C)=O.C=O: 388 ± 2, 76 ± 2
- CC/C(CO)=N/COC → C=NC(CC)CO.C=O: 208 ± 3, 49 ± 3
- C=CCOC(=O)CCO → C=CCOC(=C)O.C=O: 212 ± 2, 195 ± 2
- C=CCOC(=O)CC(=O)OC → C=CC(=O)CC(=O)OC.C=O: 360 ± 2, 121 ± 2
- C=C/C=C/COC → C=CCC=C.C=O: 215 ± 2, 58 ± 1
- C/C=C(\C#CCl)CO → C=O.CC=C=C=CCl: 217 ± 2, 100 ± 2
- C=CC(OC)OC(C)=O → C/C=C/OC(C)=O.C=O: 213 ± 2, 53 ± 2
- C=CCOC(=O)CCCO → C=CCOC(=O)CC.C=O: 399 ± 2, 81 ± 2
- CON=C=C1NC=C1N → C=O.N#CC1NC=C1N: 68 ± 3, -208 ± 3
- CC1=C[C@H](S)C[C@@]1(C)C=O → C=O.CC1=C(C)CC(S)=C1: 231 ± 3, 109 ± 3
- C#CCO[O+](C)COC → C#CC[O+](C)OC.C=O: 258 ± 2, 34 ± 2
- C=C1CC(=N)C(C)(C=O)C1 → C=C1C=C(C)C(=N)C1.C=O: 299 ± 3, 82 ± 3
- C[C@H]1C[C@@H](CO)CN1C → C=O.CC1CCCN1C: 397 ± 3, 96 ± 3
- C=CC(CO)OC(C)=O → C/C=C\OC(C)=O.C=O: 198 ± 2, 78 ± 2